Isomers by computed energy, kcal/mol (gas phase, no zero-point energy; best shapes found; from a machine-learned potential, ±0.6 kcal/mol)

isomer,energy
C[C@@H]1[C@H]2[C@H]3C[C@]1(C)CP23,0
C[C@@]12CC[C@H]3[C@@H](C1)P3C2,2
C=C[C@]1(C)C[C@@H]2CP2C1,25
C#P1CCC(C)(C=C)C1,75

isomer,energy
C=CC(=O)Cc1ccc(C)cc1,0
C=C/C(O)=C/c1ccc(C)cc1,5
CC1=C[C@H]2C3=C[C@@H]1C[C@@H]2C(=O)C3,26
CC1=C[C@H]2C[C@@H]3C(=O)CC2=C[C@H]13,56